Computed reactions and their energies (electronic energies, gas phase; relative to separate molecules)

C=CC1=CCC1.O=CO
- O[C@@H]1CC=C2CC[C@H]2O1: reaction energy -9.3 ± 0.4 kcal/mol
- O[C@@H]1OCC=C2CC[C@H]21: reaction energy -7.2 ± 0.4 kcal/mol
- O=COCCC1=CCC1: reaction energy -11.6 ± 0.4 kcal/mol
- C=CC1=CCC1C(O)O: reaction energy -2.6 ± 0.4 kcal/mol
- C=CC1(C(O)O)C=CC1: reaction energy 3.2 ± 0.4 kcal/mol
- C=C[C@@H]1CC[C@H]1OC=O: reaction energy -15.9 ± 0.4 kcal/mol

O=C1C2=C1C2Br.OC1=CSBO1
- O=C1OBS[C@@H]1[C@@]12C(=O)[C@@H]1[C@@H]2Br: reaction energy -76.9 ± 0.9 kcal/mol

CC(=O)C1=CCC1.Oc1ccccc1
- CC(=O)[C@@]12CC[C@@H]1[C@H]1C=C[C@@H]2C(O)=C1: reaction energy -2.7 ± 0.6 kcal/mol